Substituent effects on [R]CN=C with vinyl alcohol (addition), calculated (gas phase, no zero-point energy; relative to separate molecules; lowest routes found)

R = methoxycarbonyl: C=CO.C=NCC(=O)OC → COC(=O)CNCCC=O

barrier, reaction energy (kJ/mol)
R = difluoromethyl, 61 ± 3, -116 ± 3
R = acetamido, 72 ± 3, -122 ± 3
R = H, 56 ± 2, -119 ± 2
R = cyano, 71 ± 2, -112 ± 2
R = oxiranyl, 69 ± 3, -112 ± 3
R = methoxycarbonyl, 64 ± 3, -128 ± 3
R = 4-fluorophenyl, 57 ± 4, -118 ± 4
R = bromo, 83 ± 2, -123 ± 2